Calculated start, saddle point and product (gas phase, no zero-point energy; from a machine-learned potential, ±3 kJ/mol)

C[C@@]1(Br)C=CN[C@](O)(F)N=C1 → CC1(Br)C=CNC(=O)N=C1.F (loss of hydrogen fluoride)

Start (Å)
C -0.352 -2.520 -0.262
C -0.112 -1.149 0.359
Br -0.266 -1.432 2.342
C 1.251 -0.672 0.022
C 1.634 0.528 -0.431
N 0.860 1.654 -0.617
C -0.289 1.886 0.175
O -0.674 3.175 -0.065
F 0.029 1.765 1.520
N -1.399 1.001 -0.065
C -1.288 -0.258 0.049
H -1.317 -2.921 0.041
H -0.325 -2.427 -1.349
H 0.425 -3.212 0.049
H 2.021 -1.427 0.099
H 2.666 0.658 -0.728
H 1.354 2.505 -0.824
H -1.632 3.192 0.016
H -2.212 -0.816 -0.091

Saddle point (Å), 129 kJ/mol above the start
C -0.342 -2.597 -0.159
C -0.128 -1.150 0.267
Br -0.250 -1.118 2.233
C 1.211 -0.682 -0.186
C 1.607 0.556 -0.499
N 0.876 1.737 -0.433
C -0.414 1.906 -0.133
O -0.810 3.147 -0.001
F -0.577 1.938 1.853
N -1.352 0.948 -0.448
C -1.246 -0.308 -0.294
H -1.306 -2.959 0.190
H -0.306 -2.668 -1.248
H 0.437 -3.228 0.262
H 1.956 -1.456 -0.306
H 2.622 0.717 -0.825
H 1.395 2.601 -0.407
H -0.909 3.030 1.043
H -2.090 -0.887 -0.666

Product (Å), -65 kJ/mol from the start
C -0.485 -2.747 -0.296
C -0.274 -1.274 -0.004
Br -0.587 -0.992 1.933
C 1.093 -0.811 -0.379
C 1.496 0.467 -0.323
N 0.737 1.550 0.077
C -0.631 1.650 0.171
O -1.158 2.534 0.830
F 0.785 3.928 1.651
N -1.386 0.845 -0.676
C -1.250 -0.412 -0.765
H -1.492 -3.054 -0.021
H -0.337 -2.927 -1.363
H 0.228 -3.348 0.261
H 1.799 -1.556 -0.716
H 2.518 0.722 -0.560
H 1.223 2.349 0.466
H -0.057 3.524 1.471
H -1.850 -0.922 -1.516

Changing bonds at start, saddle and product (Å; atoms numbered as listed): C7-F9 1.39, 1.99, 3.06; O8-H18 0.96, 1.06, 1.61; F9-H18 2.66, 1.40, 0.95


CCC(=N)CNC1O[SiH2]1 → CCC(=N)C/[NH+]=C/O[SiH2-] (ring opening)

Start (Å)
C -2.720 -1.423 -2.028
C -1.949 -1.259 -0.732
C -0.876 -0.207 -0.780
N -0.666 0.462 -1.840
C -0.108 -0.022 0.512
N 1.054 0.834 0.343
C 1.591 1.352 1.530
O 2.220 0.321 2.498
Si 3.346 1.390 1.956
H -2.052 -1.710 -2.838
H -3.485 -2.190 -1.918
H -3.196 -0.490 -2.317
H -2.627 -1.003 0.089
H -1.485 -2.204 -0.437
H 0.079 1.139 -1.664
H -0.768 0.448 1.245
H 0.150 -1.005 0.921
H 1.757 0.386 -0.229
H 0.866 1.932 2.090
H 3.932 2.340 2.909
H 4.337 0.894 0.988

Saddle point (Å), 191 kJ/mol above the start
C -2.721 -1.574 -2.028
C -1.971 -1.444 -0.714
C -0.851 -0.441 -0.745
N -0.505 0.129 -1.825
C -0.200 -0.175 0.602
N 1.007 0.621 0.505
C 1.228 1.696 1.347
O 2.258 1.581 2.267
Si 3.756 2.219 1.992
H -2.044 -1.863 -2.829
H -3.507 -2.323 -1.944
H -3.170 -0.625 -2.311
H -2.655 -1.168 0.095
H -1.547 -2.408 -0.417
H 0.267 0.767 -1.623
H -0.917 0.364 1.226
H -0.017 -1.131 1.105
H 1.841 0.098 0.294
H 0.338 2.173 1.738
H 4.644 1.553 2.967
H 4.169 1.934 0.595

Product (Å), 49 kJ/mol from the start
C -2.213 -1.635 -2.034
C -1.645 -1.554 -0.629
C -0.585 -0.501 -0.458
N -0.166 0.174 -1.446
C -0.098 -0.347 0.975
N 0.954 0.629 1.123
C 0.771 1.838 1.603
O 1.659 2.714 1.677
Si 3.455 2.503 1.007
H -1.430 -1.864 -2.753
H -2.977 -2.407 -2.088
H -2.654 -0.685 -2.326
H -2.441 -1.359 0.098
H -1.212 -2.515 -0.334
H 0.558 0.839 -1.170
H -0.938 -0.056 1.608
H 0.254 -1.311 1.343
H 1.904 0.436 0.807
H -0.230 2.075 1.962
H 3.542 1.101 1.629
H 2.895 1.908 -0.294

Bond lengths, start to saddle to product (Å; atoms in order): C7-Si9 1.81, 2.66, 2.83